Reactions found by calculation (electronic energies, gas phase; relative to separate molecules; machine-learned potential, ±0.7 kcal/mol)

BrC1S[CH2:1]1.C[P:3](C)(C)=[CH2:2]>>C[P:3](C)(C)([CH:1]1SC1Br)[CH3:2]
broken C1–H4; formed C1–P3, H4–C2
Ea = 20.6 kcal/mol, ΔE = -3.7 kcal/mol

Br[CH:2]1C[S:1]1.C[P:4](C)(C)=[CH2:3]>>C[P:4]1(C)(C)[S:1]C[CH:2](Br)[CH2:3]1
broken S1–C2; formed S1–P4, C2–C3
Ea = 41.6 kcal/mol, ΔE = -44.4 kcal/mol

C1SC1C([CH3:1])=[O:2].C[P:4](C)(C)=[CH2:3]>>C[P:4](C)(C)([O:2]C(C1CS1)=[CH2:1])[CH3:3]
broken C1–H5; formed O2–P4, H5–C3
Ea = 6.4 kcal/mol, ΔE = -15.2 kcal/mol